Lowest calculated barriers found (electronic energies, gas phase; products apart)

reaction, reaction energy, barrier (kcal/mol)
C=CN=[N+]=[N-]>>C1=NN=NC1,-7 ± 1,33 ± 1
C=CN=[N+]=[N-]>>C1=NC1.N#N,-24 ± 1,34 ± 2
C=CN=[N+]=[N-]>>C1C2N=NN12,42 ± 1,75 ± 1